Isomers, calculated energies in eV (electronic energies, gas phase; best shapes found; ±0.03 eV)

| isomer | energy |
|---|---|
| CC(=N)CC1CC[SiH2]O1 | 0.00 |
| CC1CC(=O)CC[SiH2]N1 | 0.13 |
| C/C(N)=C/C(=O)CC[SiH3] | 0.98 |
| CC(=N)C[SiH2]CCC=O | 1.28 |
| CC(=N)CC(=O)CC[SiH3] | 1.37 |
| CC(=N)C/C(O)=C/C[SiH3] | 1.64 |